Isomers by computed energy, kcal/mol (gas phase, electronic energies; best shapes found; machine-learned potential, ±0.8 kcal/mol)

C[C@@H]1[C@@H](O)[C@H]([C@H](N)O)[C@H]1C=O  0.0
C[C@@H](/C=C/O)[C@@H](O)/C=C(/N)O  5.9
C=C[C@@H](O)[C@@H](/C=C/O)[C@H](N)O  11.4
C[C@@H]1[C@@H](O)[C@H]2[C@H]1[C@H](O)N[C@@H]2O  18.8